Lowest calculated barriers found (gas phase, electronic energies; products apart; ±0.7 kcal/mol)

# NCCC(=O)SCC(N)=O
- N=C(O)CSC(=O)CCN: ΔE = 13 kcal/mol, Ea = 47 kcal/mol  ([1,3] hydrogen shift)
- NCCC(=O)NC(=O)CS: ΔE = 1 kcal/mol, Ea = 49 kcal/mol
- NCCC1(O)NC(=O)CS1: ΔE = 2 kcal/mol, Ea = 51 kcal/mol
- NC(=O)CSC1(O)CCN1: ΔE = 22 kcal/mol, Ea = 57 kcal/mol
- N=C1CSC(O)(CCN)O1: ΔE = 23 kcal/mol, Ea = 58 kcal/mol
- NCCC(=O)S/C=C(\N)O: ΔE = 20 kcal/mol, Ea = 59 kcal/mol  ([1,3] hydrogen shift)
- CSC(=O)CCN.N=C=O: ΔE = 17 kcal/mol, Ea = 89 kcal/mol  (loss of isocyanic acid)
- NC(=O)C=S.NCCC=O: ΔE = 38 kcal/mol, Ea = 120 kcal/mol